Computed reactions, easiest found (electronic energies, gas phase; products apart; closed-shell steps only; from a machine-learned potential)

reaction, barrier, reaction energy (eV)
CC(S)(C=O)/C=C\F>>C[C@]1(/C=C\F)S[C@H]1O,1.70 ± 0.02,+0.17 ± 0.02
CC(S)(C=O)/C=C\F>>CC1=C[C@H](F)O[C@H]1S,2.38 ± 0.03,-0.57 ± 0.02
CC(S)(C=O)/C=C\F>>C[C@]1(C=O)S[C@@H]1CF,2.67 ± 0.02,-0.37 ± 0.02
CC(S)(C=O)/C=C\F>>CC(=S)/C=C\F.[C-]#[O+].[H][H],2.71 ± 0.03,+1.20 ± 0.02
C[C@H]1[C@H]2CP1N=N2>>CCC1=NN=PC1,2.43 ± 0.09,-0.60 ± 0.02